Calculated reactions, lowest barriers found (gas phase, electronic energies; products apart; closed-shell steps only)

COC(=C\O)/N=C\ON
  CO/C(=N/C=O)C(N)O   activation energy 31.6 ± 2.1 kcal/mol, ΔE = -60.7 ± 0.6 kcal/mol


C=C(C)CC(C)N(C)O
  C=NC(C)CC(=C)C.O   activation energy 58.6 ± 0.6 kcal/mol, ΔE = -21.6 ± 0.6 kcal/mol
  C=C(C)CCC.CN=O   activation energy 104.4 ± 0.7 kcal/mol, ΔE = +23.8 ± 0.6 kcal/mol


CC1[SiH2]CCC=C1F
  C/C=C(F)/C=C\C[SiH3]   activation energy 75.3 ± 0.6 kcal/mol, ΔE = +21.5 ± 0.6 kcal/mol
  CC1=C=CCC[SiH2]1.F   activation energy 77.7 ± 0.6 kcal/mol, ΔE = +39.6 ± 0.6 kcal/mol
  C=C[C@@H](F)[C@H](C)[SiH]=C   activation energy 89.8 ± 0.6 kcal/mol, ΔE = +41.3 ± 0.6 kcal/mol
  C=C/C(F)=C(/C)[SiH2]C   activation energy 92.5 ± 2.1 kcal/mol, ΔE = +11.3 ± 0.6 kcal/mol
  CC/C=C(/F)C(C)=[SiH2]   activation energy 93.2 ± 0.6 kcal/mol, ΔE = +41.9 ± 0.6 kcal/mol
  C[C@@H]1[C@H](F)[C@@H]2CC[Si@H]12   activation energy 94.4 ± 0.6 kcal/mol, ΔE = +18.4 ± 0.6 kcal/mol


C/N=C(/Cl)C(N)C=N
  C=N[C@]1(Cl)[C@H](N)[C@@H]1N   activation energy 43.1 ± 0.6 kcal/mol, ΔE = +12.8 ± 0.6 kcal/mol
  C/N=C(Cl)\C(N)=C/N   activation energy 64.8 ± 0.6 kcal/mol, ΔE = -3.9 ± 0.6 kcal/mol
  C/N=C/Cl.N=C=CN   activation energy 73.8 ± 2.1 kcal/mol, ΔE = +34.4 ± 0.6 kcal/mol


C[C@@H]1CO[C@@]12CN2
  CC(CO)C1=NC1   activation energy 58.4 ± 0.5 kcal/mol, ΔE = -3.7 ± 0.5 kcal/mol
  C[C@@H]1CO[C@@H]1C=N   activation energy 59.3 ± 2.1 kcal/mol, ΔE = -12.6 ± 0.5 kcal/mol
  C=CC.O=C1CN1   activation energy 66.0 ± 0.5 kcal/mol, ΔE = +10.5 ± 0.5 kcal/mol
  CCCOC1=NC1   activation energy 91.5 ± 0.5 kcal/mol, ΔE = +1.6 ± 0.5 kcal/mol


C=CC1=NON1C
  C=C/C(N=O)=N\C   activation energy 26.2 ± 2.1 kcal/mol, ΔE = -16.3 ± 0.5 kcal/mol
  C=C/C(N=O)=N/C   activation energy 29.1 ± 2.1 kcal/mol, ΔE = -16.3 ± 2.1 kcal/mol
  C=NON=C=CC   activation energy 65.2 ± 0.5 kcal/mol, ΔE = +11.5 ± 0.5 kcal/mol